Isomers by computed energy, kJ/mol (gas phase, no zero-point energy; best shapes found)

C=CCC#CC(=C)C  0
C=CC=C=C=C(C)C  11 ± 1
C=C1CC1=C=C(C)C  102 ± 1
CC1=C=C2CC2CC1  117 ± 1

O=[Si]1CCC=C1CC=S  0
O[Si]12CCC=C1CC2=S  35 ± 3
O[Si@]12CC=C[C@]13C[C@@]32S  80 ± 3
CC/C=C1/CC(=S)[Si]1=O  88 ± 3

CC/C=C/[C@]1(P)C[C@H]1N  0
CCC[C@H]1P[C@]12C[C@H]2N  8 ± 3
CCCCPC1=C(N)C1  53 ± 3
CCC[C@@H](P)C1=C[C@H]1N  92 ± 3

C[C@H](C=O)[C@H]1CCC(=O)C1  0
CCC1CC=CCC(=O)O1  2 ± 2
C=CCCC(=O)O/C=C\C  69 ± 2
C/C=C\OC1(O)CC=CC1  94 ± 2
C/C=C\OC1=CCC(C)O1  131 ± 2
C=CC/C=C(/O)O/C=C\C  184 ± 2

ClC1=C=C(Br)N=CNC1  0
ClC1=C=C(Br)N=CCN1  33 ± 3
ClC#C/C(Br)=N\C1CN1  113 ± 3

O=CC(=O)C1=CCC=N1  0
O=CC(=O)C1=NCC=C1  2 ± 3
O=CC(=O)C1=NC=CC1  10 ± 3
O=CC(=O)C1=CC[C]N1  130 ± 3

CCC(C)(Cl)OC(=O)C=C=O  0
CCC(C)(Cl)OC(O)=C=C=O  125 ± 3
CCC(C)(Cl)OC(=O)C#CO  160 ± 3

CC1=CCC(C#N)=C1  0
CC1=CC(C#N)=CC1  6 ± 2
C=C1C=C(C#N)CC1  15 ± 2
CC1C=CC(C#N)=C1  18 ± 2

C=C/C(F)=C(\S)C=C  0
C=C/C(F)=C1\CCS1  2 ± 2
C=CC(=S)/C(F)=C\C  8 ± 2
C=C=C(S)/C(F)=C\C  73 ± 2
C=C[C@]1(F)C(=S)[C@@H]1C  102 ± 2

CC1=CCCOCC1=O  0
C=C/C=C(/C)C(=O)CO  21 ± 2
C[C@H]1C(=O)[C@@H]2OCC[C@H]12  27 ± 2
C=C(O)/C(C)=C\CC=O  28 ± 2
CC1=C(O)COCC=C1  44 ± 2
CC1=C2OC2OCCC1  147 ± 2
CC1=CCC[OH+]C=C1[O-]  255 ± 2